Calculated reactions, lowest barriers found (gas phase, electronic energies; products apart; closed-shell steps only; from a machine-learned potential)

Start: CC(=O)N/C=C\C=C/C=O

| product | reaction energy (kcal/mol) | barrier (kcal/mol) | kind |
|---|---|---|---|
| CC(=O)/N=C/C=C\CC=O | 11 ± 1 | 34 ± 1 | [1,5] hydrogen shift |
| CC=O.N=CC=C=CC=O | 52 ± 1 | 88 ± 1 | loss of acetaldehyde |

Start: Cl[C@H]1S[C@@H]2OCN1S2

| product | reaction energy (kcal/mol) | barrier (kcal/mol) | kind |
|---|---|---|---|
| S=CN1CO[CH-][S+]1Cl | 30 ± 1 | 45 ± 1 |  |
| SC(Cl)N1CO[C]S1 | 35 ± 1 | 57 ± 1 |  |
| Cl/C=N/COC1SS1 | 8 ± 1 | 59 ± 2 |  |

Start: NC/C(O)=C/C=N/O

| product | reaction energy (kcal/mol) | barrier (kcal/mol) | kind |
|---|---|---|---|
| NCC(=O)/C=C\NO | 4 ± 1 | 11 ± 1 | [1,5] hydrogen shift |
| NC/C(O)=C/C=[NH+]/[O-] | 13 ± 1 | 62 ± 1 | [1,2] hydrogen shift |
| NC/C(O)=C/CN=O | 22 ± 1 | 79 ± 1 | [1,3] hydrogen shift |
| NCC(O)=C=CNO | 37 ± 1 | 82 ± 1 | [1,3] hydrogen shift |

Start: C=C1NCCCN1CBr

| product | reaction energy (kcal/mol) | barrier (kcal/mol) | kind |
|---|---|---|---|
| C=CCN(CBr)C(C)=N | 4 ± 1 | 74 ± 1 |  |
| C=CCN/C(C)=N/CBr | 6 ± 1 | 75 ± 1 |  |
| C=C=NCCCNCBr | 21 ± 1 | 76 ± 1 |  |
| CC1=[N+](CBr)[CH-]CCN1 | 38 ± 1 | 86 ± 1 | [1,4] hydrogen shift |
| C=NC(=C)N(CC)CBr | 18 ± 1 | 112 ± 1 |  |

Start: C/C=C(/C)CC(C=O)C(C)=O

| product | reaction energy (kcal/mol) | barrier (kcal/mol) | kind |
|---|---|---|---|
| C=C1C[C@H](C(C)=O)[C@@H](O)[C@@H]1C | -10 ± 1 | 42 ± 1 |  |
| C=C1C[C@H](C(C)=O)[C@H](O)[C@H]1C | -8 ± 1 | 44 ± 1 |  |

Start: CC1NN=C1C(=S)C(=O)Cl

| product | reaction energy (kcal/mol) | barrier (kcal/mol) | kind |
|---|---|---|---|
| CC1SC(C(=O)Cl)=C1N=N | -6 ± 1 | 32 ± 1 | [1,5] shift of a group |
| C/C=C(\N=N)C(=S)C(=O)Cl | -2 ± 1 | 33 ± 1 | ring opening |
| CC=N.N#CC(=S)C(=O)Cl | -9 ± 1 | 46 ± 2 | retro-[2+2] cycloaddition |
| C/C=[NH+]/N=C=C([S-])C(=O)Cl | 29 ± 1 | 49 ± 1 | ring opening |
| CC1N=[NH+]/C1=C(/[S-])C(=O)Cl | 6 ± 1 | 60 ± 1 | [1,2] hydrogen shift |
| CC1N=N/C1=C(/S)C(=O)Cl | 3 ± 1 | 66 ± 1 | [1,5] hydrogen shift |

Start: C[C@]1(O)C[C@@](O)(N=N)O1

| product | reaction energy (kcal/mol) | barrier (kcal/mol) | kind |
|---|---|---|---|
| CC(=O)CC(O)(O)N=N | -14 ± 1 | 40 ± 1 |  |
| C=C(C)O.N=NC(=O)O | 6 ± 1 | 45 ± 1 | retro-[2+2] cycloaddition |

Start: CC(C)[C@H](NO)[C@@](O)(S)CF

| product | reaction energy (kcal/mol) | barrier (kcal/mol) | kind |
|---|---|---|---|
| CC(C)C(NO)C(=S)CF.O | 11 ± 1 | 42 ± 1 | loss of water |
| CC(C)C(NO)C(=O)CF.S | 9 ± 1 | 50 ± 1 | loss of hydrogen sulfide |
| CC(C)C(=N)C(O)(S)CF.O | -30 ± 1 | 61 ± 1 | loss of water |
| CC(C)C(NO)/C(S)=C/F.O | 14 ± 1 | 75 ± 1 | loss of water |
| CC(C)CC(O)(S)CF.N=O | 30 ± 1 | 111 ± 1 |  |